Easiest reactions found, calculated (electronic energies, gas phase; products apart; from a machine-learned potential, ±0.5 kcal/mol)

From CB(C)CC(C)C
* C=C(C)C.CBC, activation energy 30.0 kcal/mol, energy change 30.4 kcal/mol
* C=CC.CB(C)C, activation energy 45.9 kcal/mol, energy change 22.0 kcal/mol
* C.CB1CC(C)C1, activation energy 58.8 kcal/mol, energy change 27.1 kcal/mol
* C.C/B=C\C(C)C, activation energy 63.0 kcal/mol, energy change 44.1 kcal/mol
* C.C/B=C/C(C)C, activation energy 64.7 kcal/mol, energy change 44.1 kcal/mol
* C.C=BCC(C)C, activation energy 65.3 kcal/mol, energy change 44.0 kcal/mol
* CB(C)C=C(C)C.[H][H], activation energy 95.0 kcal/mol, energy change 31.0 kcal/mol